Calculated reaction path (electronic energies, gas phase; from a machine-learned potential, ±0.4 kcal/mol)

NC1COCCN1 → C1=NCCOC1.N (loss of ammonia)

Start (Å)
N 0.4 -1.9 -0.8
C 0.6 -0.5 -1.0
C -0.8 0.3 -1.0
O -1.5 0.1 0.2
C -0.7 0.6 1.4
C 0.7 1.1 1.0
N 1.4 0.1 0.1
H 0.2 -2.3 -1.7
H -0.3 -2.1 -0.2
H 1.1 -0.3 -1.9
H -1.4 -0.2 -1.7
H -0.7 1.3 -1.2
H -0.7 -0.1 2.1
H -1.3 1.5 1.8
H 0.7 2.0 0.4
H 1.3 1.2 1.9
H 1.7 -0.7 0.7

Saddle point (Å), 53.1 kcal/mol above the start
N 0.4 -1.8 -0.6
C 0.5 -0.3 -1.0
C -0.9 0.3 -1.0
O -1.4 0.1 0.3
C -0.7 0.7 1.4
C 0.7 1.1 0.9
N 1.4 0.1 0.1
H 0.7 -2.5 -1.3
H -0.5 -2.0 -0.2
H 1.0 -0.3 -2.0
H -1.5 -0.1 -1.7
H -0.8 1.4 -1.2
H -0.6 -0.1 2.2
H -1.2 1.5 1.8
H 0.7 2.1 0.4
H 1.4 1.3 1.8
H 1.2 -1.4 0.2

Product (Å), 3.3 kcal/mol from the start
N 0.7 -2.5 0.5
C 0.6 0.5 -1.2
C -0.8 0.6 -1.5
O -1.5 1.3 -0.4
C -1.0 0.9 0.8
C 0.5 1.2 1.0
N 1.3 0.7 -0.2
H 1.2 -3.2 -0.1
H 0.6 -2.8 1.4
H 1.2 0.1 -2.1
H -1.3 -0.4 -1.6
H -1.0 1.2 -2.4
H -1.2 -0.2 0.9
H -1.6 1.3 1.6
H 0.6 2.3 1.1
H 0.9 0.7 1.9
H 1.3 -1.7 0.5

Bond lengths, start to saddle to product (Å; atoms in order): N1–C2 1.46, 1.55, 3.41; N7–H17 1.01, 1.55, 2.47; N1–H17 2.28, 1.15, 1.01


O=C1OCP1 → C=P.O=C=O (retro-[2+2] cycloaddition)

Start (Å)
O -0.8 -0.4 -2.3
C -0.3 -0.1 -1.2
O -0.7 0.9 -0.4
C 0.2 0.7 0.7
P 0.9 -0.9 -0.0
H 0.9 1.5 0.9
H -0.4 0.5 1.6
H -0.0 -1.8 0.5

Saddle point (Å), 39.0 kcal/mol above the start
O -0.7 -0.4 -2.3
C -0.5 0.1 -1.3
O -0.8 1.1 -0.5
C 0.4 0.5 0.9
P 1.0 -0.9 0.1
H 0.9 1.4 0.8
H -0.4 0.5 1.6
H 0.0 -1.8 0.5

Product (Å), -13.4 kcal/mol from the start
O -1.0 -0.2 -2.3
C -1.2 0.7 -1.6
O -1.4 1.6 -1.0
C 0.7 0.2 1.1
P 1.3 -1.1 0.3
H 1.2 1.1 1.0
H -0.2 0.2 1.7
H 0.3 -2.1 0.7

Changing bonds at start, saddle and product (Å; atoms numbered as listed): C2–P5 1.88, 2.29, 3.68; O3–C4 1.45, 1.95, 3.32